Loss of water, calculated barrier and reaction energy (electronic energies, gas phase; products apart; closed-shell steps only)

(barrier, reaction energy; kJ/mol)
C[C@H](O)O[C@@H](O)Br | C=COC(O)Br.O | 315 ± 2 | 98 ± 2
CC(N)/C=C\CO | C=C=CC(C)N.O | 344 ± 2 | 95 ± 2
C=C(NC)C(C)(C)O | C=C(C)C(=C)NC.O | 271 ± 2 | 56 ± 2
C=CCC(C)(O)CCS | C=CCC(=C)CCS.O | 294 ± 3 | 71 ± 3
CC(O)CSN | C=CCSN.O | 303 ± 2 | 68 ± 2
CC(F)(ON)C(=C=N)NO | CC(F)(ON)C(=N)C#N.O | 156 ± 3 | -211 ± 3
C/C(Cl)=C(/Cl)NO | C=C(Cl)C(=N)Cl.O | 173 ± 9 | -123 ± 2
C/C=C(\C)C(O)N(O)CBr | C/C=C(C)/C(O)=N\CBr.O | 307 ± 3 | -123 ± 3
C=CC(O)NCOO | C=C/C=N/COO.O | 238 ± 2 | 47 ± 2
C[C@]1(O)C[C@H](CCl)[C@@H]1F | CC1=C[C@H](CCl)[C@@H]1F.O | 318 ± 3 | 69 ± 3
CCC(O)(S)CCO | CC/C(S)=C\CO.O | 318 ± 2 | 70 ± 2
CCC(CC)(OC)C(C)(O)O | CCC(CC)(OC)C(C)=O.O | 197 ± 2 | 30 ± 2
C[C@H](F)C(=O)[C@@](C)(O)N=O | C=C(N=O)C(=O)C(C)F.O | 344 ± 3 | 81 ± 3
CC(O)CSN | C/C=C/SN.O | 284 ± 2 | 64 ± 2
C[SiH]1CCN=CN1O | C[Si]1=NC=NCC1.O | 330 ± 2 | -13 ± 2
CCC1CN1O | CCC1C=N1.O | 286 ± 2 | -42 ± 2
CON(C)C(N)(O)CSC | CON(C)C(=N)CSC.O | 190 ± 3 | 41 ± 3
C[SiH]1CCN=CN1O | C[SiH]1CC=NC=N1.O | 237 ± 3 | -90 ± 2
CCN1SC(CO)C=C1N | C=C1C=C(N)N(CC)S1.O | 310 ± 3 | 16 ± 3
CC(O)C(S)(Br)Br | C=CC(S)(Br)Br.O | 318 ± 2 | 78 ± 2
C/C(S)=C/C(O)CCl | CC(=S)/C=C/CCl.O | 124 ± 2 | 39 ± 2
CCC1=CCCC(CO)C1 | C=C1CCC=C(CC)C1.O | 308 ± 2 | 42 ± 2
C[C@H](CCF)[C@H](O)Cl | C/C(=C/Cl)CCF.O | 335 ± 2 | 62 ± 2